Loss of methanol, calculated barrier (gas phase, no zero-point energy; closed-shell steps only; from a machine-learned potential)

barrier in kJ/mol
COCC(N=S)NOC → CO.COCC(=N)N=S: 184 ± 9
COSC(OC)[Si]1(O)CC1 → CO.COC(=S)[Si]1(O)CC1: 222 ± 3
COC(=O)/C=C\CCl → CO.O=C=C/C=C/Cl: 250 ± 2
CC[C@](C)(CF)[C@H](C)OC → C=CC(C)(CC)CF.CO: 282 ± 3
CO[C@H]1CC=C(N)[C@H]1CN → CO.NCC1C=CC=C1N: 294 ± 3
COC(=O)/C=C/CF → CO.O=C=C/C=C\F: 386 ± 2